Calculated reaction energies (electronic energies, gas phase; products apart; closed-shell steps only; from a machine-learned potential)

Start: COC(=O)[SiH2]OCCC(C)=O
→ CO[SiH2]OCCC(C)=O.[C-]#[O+]: reaction energy -72 ± 3 kJ/mol
→ CO/C(O)=[SiH]\OCCC(C)=O: reaction energy 170 ± 3 kJ/mol
→ C=C(O)CCO[SiH2]C(=O)OC: reaction energy 47 ± 3 kJ/mol
→ CC(=O)CCO[SiH]=C=O.CO: reaction energy 199 ± 3 kJ/mol


Start: CCONCC(N)=O
→ CCONCC(=N)O: reaction energy 49 ± 2 kJ/mol
→ CCO.N=CC(N)=O: reaction energy -84 ± 2 kJ/mol
→ C=N.CCOC(N)=O: reaction energy -99 ± 2 kJ/mol
→ CCON/C=C(\N)O: reaction energy 92 ± 2 kJ/mol
→ CCOCNC(N)=O: reaction energy -173 ± 2 kJ/mol


Start: CO[SiH2]C(=O)O
→ CO[SiH2]O.[C-]#[O+]: reaction energy -81 ± 2 kJ/mol
→ CO[SiH]1OC1=O.[H][H]: reaction energy 104 ± 2 kJ/mol
→ C[O+]=[SiH-].O=CO: reaction energy 174 ± 2 kJ/mol
→ CO[SiH]=C(O)O: reaction energy 190 ± 2 kJ/mol


Start: CCNC/C=C(\C)CO
→ C=CC(=C)CO.CCN: reaction energy 65 ± 3 kJ/mol
→ CCN1C[C@@H]1[C@@H](C)CO: reaction energy 27 ± 3 kJ/mol
→ C=C(C)/C=C\NCC.O: reaction energy 7 ± 3 kJ/mol
→ C.C=NC/C=C(\C)CO: reaction energy 65 ± 3 kJ/mol
→ C[C@@H](CO)[C@@H]1CCNC1: reaction energy -61 ± 3 kJ/mol


Start: C/C=C(/C=O)CS
→ CC1SC/C1=C\O: reaction energy 49 ± 2 kJ/mol
→ CCC1(C=O)CS1: reaction energy -6 ± 2 kJ/mol
→ C=S.CC=C=CO: reaction energy 232 ± 2 kJ/mol
→ C=C/C(=C\O)CS: reaction energy 48 ± 2 kJ/mol


Start: C=C/C(N)=C(/C)CC
→ CCC1(C)CC=C1N: reaction energy 26 ± 2 kJ/mol
→ C.C=C=C(N)C(=C)C: reaction energy 135 ± 2 kJ/mol


Start: CCN=C=C(SC)C(C)C
→ C=C.CSC(C#N)C(C)C: reaction energy -5 ± 3 kJ/mol
→ C=S.CCNC#CC(C)C: reaction energy 173 ± 3 kJ/mol
→ C/C=N/C#CC(C)C.CS: reaction energy 124 ± 3 kJ/mol
→ C=S.CCN=C=CC(C)C: reaction energy 117 ± 3 kJ/mol


Start: C#C/C(F)=N\CCO
→ C=C=C(F)/N=C/CO: reaction energy 11 ± 2 kJ/mol
→ C#CC(F)N=C.C=O: reaction energy 124 ± 2 kJ/mol
→ C#CC1(F)NCCO1: reaction energy -29 ± 2 kJ/mol
→ C#C/C(F)=N\C=C.O: reaction energy 44 ± 2 kJ/mol
→ OCCN=C=C=CF: reaction energy 49 ± 2 kJ/mol
→ C=NC(F)=C=CCO: reaction energy 32 ± 2 kJ/mol


Start: NSCCl
→ Cl.[CH2-][S+]=N: reaction energy 146 ± 1 kJ/mol
→ N.S=CCl: reaction energy 38 ± 1 kJ/mol
→ N[SH+][CH-]Cl: reaction energy 203 ± 1 kJ/mol


Start: CCO[SiH2]c1ccc(C#N)cc1
→ C=C.N#Cc1ccc([SiH2]O)cc1: reaction energy 67 ± 4 kJ/mol
→ CC[O+]=[SiH-].N#Cc1ccccc1: reaction energy 185 ± 4 kJ/mol
→ N#CC1=CCC2=CC1CCO[SiH2]2: reaction energy 169 ± 4 kJ/mol


Start: C=C(/N=C/S)/C(C)=N/CO
→ C=C(NC=S)/C(C)=N/CO: reaction energy -61 ± 3 kJ/mol
→ C=C(/N=C/S)C(C)=N.C=O: reaction energy 58 ± 3 kJ/mol
→ C=NC(=C)C(=C)/N=C/S.O: reaction energy 59 ± 3 kJ/mol


Start: C#CPOC(C)(C)C(C)C
→ C=C=POC(C)(C)C(C)C: reaction energy -24 ± 3 kJ/mol
→ CC(C)C(C)(C)OP1C=C1: reaction energy -25 ± 3 kJ/mol
→ C#CP=O.CC(C)C(C)C: reaction energy 41 ± 3 kJ/mol
→ CC(C)C1(C)CCC#[PH]O1: reaction energy 103 ± 3 kJ/mol